Ring opening, calculated reaction energy (electronic energies, gas phase; closed-shell steps only)

reaction energy in kJ/mol
- C[C@@]1(N)OOON(Cl)[C@]1(O)Br → C[C@@](N)(O[O-])[C@@](O)(Br)[N+](=O)Cl: -20 ± 9
- CC1C=CN=C(N(C)C)O1 → C/C=C/C=N\C(=O)N(C)C: -14 ± 3
- CCC12CC=C1S2 → C=CC1=C(CC)S1: -163 ± 2
- CC1OC(N=O)=C1F → C/C=C(\F)C(=O)N=O: -119 ± 9
- OC1=CC(Cl)=C=C1 → C#C/C(Cl)=C\[C]O: 53 ± 9
- CCC1C=NO1 → CC/C=C/N=O: 1 ± 2
- S=C(Cl)C1=CCC1 → C=CC(=C)C(=S)Cl: -9 ± 2
- C/C=C(/C)C1(S)CON1C → C/C=C(/C)C(=[SH+])CO[N-]C: 134 ± 9
- NCCC1CC=C1O → C=C/C(O)=C\CCN: -5 ± 2
- CN[C@@]1(C)[C@H](C)N1C → C[CH-]/[N+](C)=C(/C)NC: 115 ± 2
- N#CC(Br)=C=C1CC=NN1 → C=C[N-][NH+]=C=C=C(Br)C#N: 216 ± 3
- Cc1nccn1O → C[C]/N=C\C=N/O: 201 ± 2